Calculated reactions (electronic energies, gas phase; relative to separate molecules; closed-shell steps only; from a machine-learned potential)

C[NH:1][C@@H:2]([C@H](O)C=N)[OH:3] → C[NH2:1].N=CC(O)[CH:2]=[O:3] (loss of methylamine): broken N1-C2, O3-H4; formed N1-H4; activation energy 40 ± 1 kcal/mol

CN[C@@H]([C@H](O)[CH:2]=[NH:3])[OH:1] → CN[C@H]1[C@H](O)[C@H:2]([NH2:3])[O:1]1 (rearrangement): broken O1-H4; formed O1-C2, N3-H4; activation energy 59 ± 1 kcal/mol

C[NH:1][C@@H:2]([C@H](O)C=N)[OH:3] → C/[N:1]=[CH:2]/C(O)C=N.[OH2:3] (loss of water): broken N1-H4, C2-O3; formed O3-H4; activation energy 59 ± 1 kcal/mol

CN[C@H](O)[C@H:1](O)C=[NH:2] → CNC(O)/[C:1](O)=C\[NH2:2] ([1,3] hydrogen shift): broken C1-H3; formed N2-H3; activation energy 72 ± 1 kcal/mol

* * *

NC1(C[CH:2]=[CH2:1])C[CH:3]=[CH:4]C1=O → N[C@]12C[C@@H:2]3[CH2:1][C@H:3](C1)[C@@H:4]3C2=O (rearrangement): formed C1-C3, C2-C4; activation energy 48 ± 2 kcal/mol

NC1(C[CH:2]=[CH2:1])C(=O)[CH:4]=C[CH2:3]1 → N[C@@]12C[CH2:2][CH2:1][C@@H:4](C=[CH:3]1)C2=O (rearrangement): broken C3-H5; formed C1-C4, C2-H5; activation energy 48 ± 1 kcal/mol

NC1(C[CH:2]=[CH2:1])C(=O)[CH:4]=C[CH2:3]1 → N[C@]12C[C@H:2]([CH3:1])[C@H:4](C=[CH:3]1)C2=O (rearrangement): broken C3-H5; formed C1-H5, C2-C4; activation energy 49 ± 1 kcal/mol

C=CCC1([NH2:1])CC=C[C:2]1=[O:3] → C=CC[C@@]12CC=C[C@:2]1([OH:3])[NH:1]2 (rearrangement): broken N1-H4; formed N1-C2, O3-H4; activation energy 65 ± 1 kcal/mol

NC1(CC=[CH2:1])C[CH:2]=CC1=[O:3] → N[C@@]12CC=[CH:1][C@@H:2](C=C1[OH:3])C2 (rearrangement): broken C1-H4; formed C1-C2, O3-H4; activation energy 98 ± 1 kcal/mol

* * *

CC[C:2](C)(C(C)=[CH2:1])[S:3][CH2:4]C → CC[C:2](C)=C(C)[CH3:1].C[CH:4]=[S:3] (fragmentation): broken C2-S3, C4-H5; formed C1-H5; activation energy 40 ± 1 kcal/mol

CCSC(C)([C:2](C)=[CH2:1])[CH2:3]C → CCS[C@@]1(C)[C:2](C)([CH3:1])[C@@H:3]1C (rearrangement): broken C3-H4; formed C1-H4, C2-C3; activation energy 81 ± 2 kcal/mol

CCC(C)(SC[CH3:3])[C:2](C)=[CH2:1] → CCC1(C)SC[CH2:3][C:2]1(C)[CH3:1] (rearrangement): broken C3-H4; formed C1-H4, C2-C3; activation energy 95 ± 1 kcal/mol

C=C(C)[C:1](SCC)([CH3:2])[CH2:3]C → C=C(C)[C:1](SCC)=[CH2:2].C[CH3:3] (loss of ethane): broken C1-C3, C2-H4; formed C3-H4; activation energy 118 ± 1 kcal/mol

* * *

C1N2OC12[N:2]=[CH2:1].CCC(C)[BH:3]C → CC[C@H](C)[B:3](C)[N:2]([C@]12CN1O2)[CH3:1] (addition): broken B3-H4; formed C1-H4, N2-B3; activation energy 4 ± 1 kcal/mol

C=[N:1][C:2]12[CH2:3][N:4]1[O:5]2.CCC(C)[BH:6]C → C=[N+:1]([C:2]([N:4]=[CH2:3])=[O:5])[BH-:6](C)C(C)CC (two become one): broken C2-C3, N4-O5; formed N1-B6; activation energy 9 ± 1 kcal/mol

* * *

O=[C:1]1[NH:2][CH2:3][C:4]1(F)Br → F[C:4](Br)=[CH2:3].O=[C:1]=[NH:2] (retro-[2+2] cycloaddition): broken C1-C4, N2-C3; activation energy 59 ± 1 kcal/mol

FC1(Br)C[NH:2]C1=[O:1] → FC1(Br)C[N:2]=C1[OH:1] ([1,3] hydrogen shift): broken N2-H3; formed O1-H3; activation energy 65 ± 1 kcal/mol

O=C1N[CH2:1][C:2]1(F)[Br:3] → O=C1N[CH:1]=[C:2]1F.[BrH:3] (loss of hydrogen bromide): broken C1-H4, C2-Br3; formed Br3-H4; activation energy 68 ± 2 kcal/mol

O=C1N[CH2:1][C:2]1(F)Br → [O-]/C([NH+]=[CH2:1])=[C:2](\F)Br (ring opening): broken C1-C2; activation energy 69 ± 2 kcal/mol

O=[C:1]1[NH:2]C[C:3]1(F)[Br:4] → O=[C:1]([C:3]1(F)C[NH:2]1)[Br:4] (rearrangement): broken C1-N2, C3-Br4; formed C1-Br4, N2-C3; activation energy 73 ± 1 kcal/mol

O=C1N[CH2:1][C:2]1(Br)[F:3] → O=C1N[CH:1]=[C:2]1Br.[FH:3] (loss of hydrogen fluoride): broken C1-H4, C2-F3; formed F3-H4; activation energy 81 ± 1 kcal/mol

* * *

C(#[N:1])[N:2]1SOC[CH:3]1[OH:4] → C(=[NH:1])=[N:2]SOC[CH:3]=[O:4] (rearrangement): broken N2-C3, O4-H5; formed N1-H5; activation energy 32 ± 1 kcal/mol

N#C[N:1]1[S:2][O:3]C[CH:4]1[OH:5] → C([OH:3])[CH:4]=[O:5].N#C[N:1]=[S:2] (fragmentation): broken N1-C4, S2-O3, O5-H6; formed O3-H6; activation energy 43 ± 1 kcal/mol

N#C[N:1]1SOC[CH:2]1[OH:3] → N#C[NH:1]SOC[CH:2]=[O:3] (rearrangement): broken N1-C2, O3-H4; formed N1-H4; activation energy 51 ± 1 kcal/mol

* * *

COC(C(C(C)=S)=[CH2:2])=[CH2:1] → COC1=C(C(C)=S)[CH2:2][CH2:1]1 (ring closure (ring of 4)): formed C1-C2; activation energy 36 ± 1 kcal/mol

C=C(O[CH3:1])C(C(C)=S)=[CH2:2] → C=C([O+]=[CH2:1])/C(=C(\C)[S-])[CH3:2] ([1,5] hydrogen shift): broken C1-H3; formed C2-H3; activation energy 51 ± 1 kcal/mol

C=C(OC)C(=C)C([CH3:1])=[S:2] → C=C(OC)C(=C)C(=[CH2:1])[SH:2] ([1,3] hydrogen shift): broken C1-H3; formed S2-H3; activation energy 56 ± 1 kcal/mol

* * *

C/C(=C(\N(C)C)[CH2:1]C)[CH2:2][OH:3] → CC(/C(N(C)C)=[CH:1]\C)=[CH2:2].[OH2:3] (loss of water): broken C1-H4, C2-O3; formed O3-H4; activation energy 60 ± 1 kcal/mol

CC/C(N(C)C)=[C:1](/C)[CH2:2][OH:3] → CC/C(N(C)C)=[CH:1]/C.[CH2:2]=[O:3] (loss of formaldehyde): broken C1-C2, O3-H4; formed C1-H4; activation energy 61 ± 1 kcal/mol

CC/[C:1](N(C)C)=[C:2](/C)C[OH:3] → CC[C@:1]1(N(C)C)[C@H:2](C)C[O:3]1 (rearrangement): broken O3-H4; formed C1-O3, C2-H4; activation energy 63 ± 1 kcal/mol